[4+2] cycloaddition, calculated reaction energy (gas phase, electronic energies; relative to separate molecules; ±4 kJ/mol)

reaction energy in kJ/mol
C=C(P)/C=C/S.COC=C=O → CO[C@H]1C(=O)CC(P)=C[C@H]1S: -245
C=C(N)PC=O.NC1=CCC=C1 → C=C(N)P[C@H]1O[C@@H]2C[C@H]1C=C2N: -60
C/C=C1\NC1F.C=C(C)C1=NC1 → CC1=C2CN2[C@]2(N[C@@H]2F)[C@H](C)C1: -151
C/C=C1\NC1F.C=C(C)C1=NC1 → CC1=C2CN2[C@H](C)[C@@]2(C1)N[C@H]2F: -152
C#CC(S)BN.COc1nccnn1 → COC1=N[C@H]2C=NN1C([C@@H](S)BN)=C2: -74
C=C(P)/C=C/S.COC=C=O → CO[C@H]1CC(P)=C[C@@H](S)C1=O: -234
ClC1CC=NO1.O=CC1=CC1=O → O=C1C2=CON3O[C@H](Cl)C[C@@H]3[C@H]12: 80
CCOSC#N.N=C1C=CC1O → CCOSC1=N[C@H]2C=C(N1)[C@@H]2O: 108
C=C(O)C(=C)Cl.CN(F)C(N)=O → CN(F)C1(N)CC(O)=C(Cl)CO1: -25
C=C(O)C(=C)Cl.CN(F)C(N)=O → CN(F)C1(N)CC(Cl)=C(O)CO1: -21
C#CC(S)BN.COc1nccnn1 → COC1=NN2C=CN1C=C2C(S)BN: 54
C=C(Cl)C(C)Br.N#C/C(Br)=C\O → C[C@H](Br)[C@@]1(Cl)CN=C=C(Br)[C@H]1O: 88